Calculated relative energies of isomers, kcal/mol (electronic energies, gas phase; best shapes found; machine-learned potential, ±0.6 kcal/mol)

CB(C)NC(C)C(C)C < CBNCC(C)C(C)C < C[BH-](C)[NH2+]CC=C(C)C < C[BH-](C)[NH+]1CC1C(C)C
0.0, 11.4, 39.6, 49.4

O/C=C\C1=NCOC1Cl < O=C/C=C1\NCOC1Cl < O=CCC1=NCOC1Cl < OC/C=C1\N=COC1Cl < C=NC(/C=C\O)C(=O)Cl < O=CC=C=NCOCCl < OC=C=C1NCOC1Cl
0.0, 2.0, 3.4, 9.2, 12.9, 30.5, 36.4

CSC1=C(Br)C(N)NC1=N < CS/C(C#N)=C(\Br)C(N)N < CSC(=C=N)[C@]1(Br)N[C@@H]1N
0.0, 9.8, 45.5

O=C/C=C/CNC=O < O=C/C=C\CNC=O < C[C@H]1N=CO[C@@H]1C=O < C[C@H]1N=CO[C@H]1C=O < C=C[C@H]1OC=N[C@H]1O < C=CC(C=O)OC=N < C=C/C(=C\O)OC=N
0.0, 1.1, 3.2, 4.2, 10.8, 19.9, 27.2

CC(=O)C#CC(=S)N=N < C=C(O)C#CC(=S)N=N < N=NC(S)=C=C1C=C1O
0.0, 7.7, 42.3

NN1C=CC=C(O)C1O < NN1CC=CC(O)=C1O < [NH-][N+]1=C(O)C(O)=CCC1 < NN1[C@H]2CC=C(O)[C@]21O < [NH3+]N1CC=CC([O-])=C1O
0.0, 5.9, 9.0, 19.1, 51.7

BN(C)C1=COCC1 < BC1OCC/C1=N/C < BC(O)/C(C=C)=N\C
0.0, 34.9, 42.5

C[C@H]1N=CO[C@@H]1Cl < C=CC(Cl)NC=O < O=CNC/C=C/Cl < C=CC(Cl)OC=N
0.0, 2.3, 3.4, 18.5

NC1=NCCN1N < N=C1NCCN1N < C/C=N\C(N)=N\N < NC12NCCN1N2
0.0, 0.3, 8.4, 21.2

C=C(C#N)C(C)=O < C=C(O)C(=C)C#N < CC1=C(C#N)CO1 < CC1(C#N)CC1=O < C=C=C=NC(C)=O < CC(=O)C1=CC1=N
0.0, 9.1, 21.8, 26.2, 39.2, 51.1